Easiest reactions found, calculated (gas phase, electronic energies; products apart; closed-shell steps only)

From Cl/C=N\CC1CCC1

| product | barrier (kcal/mol) | reaction energy (kcal/mol) | kind |
|---|---|---|---|
| C1=CCC1.C=NCCl | 59.5 ± 0.6 | 33.4 ± 0.6 |  |
| C=C.C=CC/N=C\Cl | 68.8 ± 2.1 | 23.8 ± 0.6 | retro-[2+2] cycloaddition |
| CC/C=C/C/N=C\Cl | 79.4 ± 2.1 | -4.0 ± 0.6 |  |
| C=NC[C@H]1[C@@H]2C[C@H]12.Cl | 83.7 ± 0.6 | 44.1 ± 0.6 | loss of hydrogen chloride |

* * *

From C[Si](C)(C)C/N=C\CO

| product | barrier (kcal/mol) | reaction energy (kcal/mol) | kind |
|---|---|---|---|
| C=CN=C.C[Si](C)(C)O | 53.5 ± 0.6 | -16.4 ± 0.6 |  |
| C/N=C\CO[Si](C)(C)C | 56.7 ± 0.6 | -25.3 ± 0.6 |  |
| C=N/C=C/O.C[SiH](C)C | 58.5 ± 0.7 | 24.4 ± 0.6 |  |
| C=NCCO.C=[Si](C)C | 60.8 ± 0.6 | 50.3 ± 0.6 |  |
| C=N/C=C\O.C[SiH](C)C | 63.2 ± 0.7 | 19.7 ± 0.6 |  |
| C=C/N=C\[Si](C)(C)C.O | 76.0 ± 0.6 | 10.9 ± 0.6 | loss of water |
| C[Si](C)(C)CN[C]CO | 77.3 ± 0.6 | 27.8 ± 0.6 | [1,2] hydrogen shift |
| C=C=NC[Si](C)(C)C.O | 82.9 ± 0.7 | 13.1 ± 0.6 | loss of water |
| C=NC[Si](C)(C)C.C=O | 93.0 ± 0.6 | 19.1 ± 0.6 | loss of formaldehyde |